[1,2] hydrogen shift, calculated (electronic energies, gas phase; closed-shell steps only; machine-learned potential, ±3 kJ/mol)

(barrier; kJ/mol)
C[C@H]1CCN(O)[C@]1(C)O>>CC1CC[NH+]([O-])C1(C)O  184
O=C1C=CC=CC1S>>[O-]C1=CC=CCC1=[SH+]  169
CSC1=C(CN)C(C)C=NC1>>CSC1=C(CN)C(C)C=[NH+][CH-]1  259
O=CBC1=NCCC1>>O=C/[BH-]=C1/CCC=[NH+]1  246
CSC1C=CC=CC1=O>>C/[S+]=C1/CC=CC=C1[O-]  165
CN1CCC(=[NH2+])C[SiH-]1>>CN1CCC(N)=C[SiH2]1  164